Computed reactions, easiest found (electronic energies, gas phase; relative to separate molecules; products apart, ions in contact)

**C#CCCBr.C=COC**
  COCCC=C=CCBr   barrier 34.0 ± 0.6 kcal/mol   reaction energy -21.7 ± 0.6 kcal/mol
  COC(C)C=C=CCBr   barrier 37.7 ± 0.7 kcal/mol   reaction energy -24.6 ± 0.6 kcal/mol
  C#CC[C@H](Br)[C@H](C)OC   barrier 81.5 ± 0.6 kcal/mol   reaction energy -22.5 ± 0.6 kcal/mol
  C#CC(CBr)C[CH-][OH+]C   barrier 92.2 ± 0.6 kcal/mol   reaction energy 61.1 ± 0.6 kcal/mol

* * *

**COC(=O)CBr.NN**
  COC(O)(CBr)NN   barrier 32.2 ± 0.6 kcal/mol   reaction energy -3.6 ± 0.6 kcal/mol
  COC(=O)C[NH2+]N.[Br-]   barrier 49.6 ± 0.6 kcal/mol   reaction energy -17.4 ± 0.6 kcal/mol
  CNN.O=C(O)CBr   barrier 60.8 ± 0.6 kcal/mol   reaction energy -4.8 ± 0.6 kcal/mol
  CBr.COC(=O)NN   barrier 64.0 ± 0.6 kcal/mol   reaction energy -13.2 ± 0.6 kcal/mol

* * *

**C=COC.FC(F)(F)c1ccc(CBr)cc1**
  CO[C@H]1C[C@H]2C=C(C(F)(F)F)[C@@H]1C=C2CBr   barrier 35.5 ± 1.1 kcal/mol   reaction energy -1.3 ± 1.1 kcal/mol
  CO[C@H]1C[C@@]2(CBr)C=C[C@]1(C(F)(F)F)C=C2   barrier 37.6 ± 1.1 kcal/mol   reaction energy 2.7 ± 1.1 kcal/mol
  CO[C@H]1C[C@@H]2C=C(CBr)[C@H]1C=C2C(F)(F)F   barrier 37.6 ± 1.1 kcal/mol   reaction energy -1.2 ± 1.1 kcal/mol
  CO[C@H]1C[C@@]2(C(F)(F)F)C=C[C@]1(CBr)C=C2   barrier 38.1 ± 1.1 kcal/mol   reaction energy 0.4 ± 1.1 kcal/mol